Computed reactions, easiest found (gas phase, electronic energies; products apart; closed-shell steps only; ±0.7 kcal/mol)

Start: CCB1CC(C)(CN)CN1
→ C=N.CCB1CC(C)CN1: barrier 105 kcal/mol, energy change 24 kcal/mol
→ CCB(C/C(C)=C/N)NC: barrier 109 kcal/mol, energy change 14 kcal/mol
→ C=NB(CC)CC(C)CN: barrier 114 kcal/mol, energy change 27 kcal/mol